Computed reactions and their energies (gas phase, electronic energies; reactants and products apart; closed-shell steps only)

C/C=C(\Cl)NF.N=NC(=O)CO
1. CC(NNC(=O)CO)/C(Cl)=N/F; reaction energy -45.2 ± 0.8 kcal/mol  (addition)
2. C=C[C@](Cl)(NF)[C@@](O)(CO)N=N; reaction energy -9.7 ± 0.8 kcal/mol  (addition)
3. CCC(Cl)(NF)OCC(=O)N=N; reaction energy -17.8 ± 0.8 kcal/mol  (addition)


C=C=C(SC)N(CO)N=S
1. C=C=C(/N=N/S)SC.C=O; reaction energy 19.8 ± 0.7 kcal/mol  (loss of formaldehyde)
2. C=C1C(SC)=[N+](CO)N1[S-]; reaction energy 15.5 ± 2.2 kcal/mol  (ring closure (ring of 4))
3. C=C/C(=N\N=S)SC.C=O; reaction energy 7.5 ± 0.7 kcal/mol  (loss of formaldehyde)
4. CSC1=C(C)OCN1N=S; reaction energy -30.7 ± 0.7 kcal/mol
5. CC#CSC.O/C=N\N=S; reaction energy 15.9 ± 0.7 kcal/mol


B/C(=C\CN)C(C)CO
1. B[C@H]1[C@@H](C)CO[C@@H]1CN; reaction energy -7.9 ± 0.6 kcal/mol
2. B[C@H]([C@H]1CN1)[C@H](C)CO; reaction energy 13.9 ± 0.6 kcal/mol
3. B/C(=C\CN)C(=C)C.O; reaction energy 8.1 ± 0.6 kcal/mol  (loss of water)
4. BC(=C)C(C)CO.C=N; reaction energy 21.3 ± 0.6 kcal/mol


CCOC(O)(CC)C(C)C
1. CCC(=O)C(C)C.CCO; reaction energy 9.5 ± 0.4 kcal/mol  (loss of ethanol)
2. C/C=C(\OCC)C(C)C.O; reaction energy 19.5 ± 0.4 kcal/mol  (loss of water)
3. CCOC(CC)=C(C)C.O; reaction energy 19.3 ± 0.4 kcal/mol  (loss of water)
4. CCC.CCOC(=O)CC; reaction energy -3.0 ± 0.4 kcal/mol


C=C(C)C(C)OC(=N)CC
1. C/C=C(/C)CNC(=O)CC; reaction energy -14.5 ± 0.7 kcal/mol  ([3,3] sigmatropic shift)
2. C=C(C)C(C)O/C(N)=C\C; reaction energy 13.2 ± 0.7 kcal/mol  ([1,3] hydrogen shift)
3. C=C(C)C(C)OC#N.CC; reaction energy 25.4 ± 0.7 kcal/mol  (loss of ethane)


CC(C)(C)C(F)(F)C=C=O
1. CC(C)(C)C(F)=C=C=O.F; reaction energy 28.1 ± 0.7 kcal/mol  (loss of hydrogen fluoride)
2. CC1(C)CC(=O)CC1(F)F; reaction energy -22.0 ± 0.7 kcal/mol
3. CC1(C)CC(O)=CC1(F)F; reaction energy -12.8 ± 0.7 kcal/mol
4. CC(C)(C)C(=O)C=C(F)F; reaction energy 4.4 ± 0.7 kcal/mol  ([1,3] shift of a group)


OCCCC#[N+][B-](F)(F)F
1. OCCC/C(F)=N/B(F)F; reaction energy 20.8 ± 0.7 kcal/mol  ([1,3] shift of a group)
2. F[B-](F)(F)/[NH+]=C1\CCCO1; reaction energy -22.0 ± 0.7 kcal/mol
3. C=CCC#[N+][B-](F)(F)F.O; reaction energy 14.7 ± 0.7 kcal/mol  (loss of water)
4. F[B-](F)(F)[N+]#CC1CC1.O; reaction energy 18.1 ± 0.7 kcal/mol  (loss of water)
5. OCCC=C=[NH+][B-](F)(F)F; reaction energy 21.7 ± 0.7 kcal/mol
6. C=O.CCC#[N+][B-](F)(F)F; reaction energy 19.0 ± 0.7 kcal/mol  (loss of formaldehyde)


C[C@H]1[C@H]2CN1[C@@](C)(C=C=N)C2
1. C/C(=C\C#N)C[C@@H]1CN[C@H]1C; reaction energy -29.1 ± 0.8 kcal/mol
2. C[C@H]1[C@H]2CN1[C@@](C)(CC#N)C2; reaction energy -26.1 ± 0.8 kcal/mol